Calculated reactions, lowest barriers found (gas phase, no zero-point energy; products apart; closed-shell steps only; from a machine-learned potential, ±0.6 kcal/mol)

# C=CC([Se]C)C(F)F

| product | reaction energy (kcal/mol) | barrier (kcal/mol) | kind |
|---|---|---|---|
| C=C/C(=C\F)[Se]C.F | 16.6 | 65.4 | loss of hydrogen fluoride |
| C=C/C(=C/F)[Se]C.F | 18.4 | 67.9 | loss of hydrogen fluoride |
| FC(F)C1CCC[Se]1 | -22.1 | 88.0 |  |

# CC=C=C(S)C1(C=S)CO1

| product | reaction energy (kcal/mol) | barrier (kcal/mol) | kind |
|---|---|---|---|
| CC#C[C@]1(S)[C@H](S)[C@]12CO2 | 17.5 | 38.0 |  |
| CCC1=C(C2(C=S)CO2)S1 | 13.0 | 54.7 |  |

# COC1(C)C=CN1

| product | reaction energy (kcal/mol) | barrier (kcal/mol) | kind |
|---|---|---|---|
| CO/C(C)=C/C=N | -17.5 | 23.6 | ring opening |
| CO/C(C)=C\C=N | -17.6 | 26.0 | ring opening |
| CC1=CC=N1.CO | 45.5 | 66.2 | loss of methanol |